Calculated reaction energies (gas phase, no zero-point energy; relative to separate molecules; from a machine-learned potential, ±0.04 eV)

product, reaction energy (eV)

# NSC(F)=C=S.N[C@@H]1SC[C@@H]1F
NS/C(F)=C(\[S-])C(F)CSC=[NH2+]	-0.92